Isomers by computed energy, kJ/mol (gas phase, no zero-point energy; best shapes found; machine-learned potential, ±3 kJ/mol)

CC(C)C(=N)/C=C1\CS1  0
CC(C)C(=N)C#CCS  41
CC1=C(C(=N)C(C)C)S1  68
CC(C)C(N)=C=C1CS1  74
C[C@H]1C[C@@]1(N)C#CCS  97